Computed reactions, easiest found (electronic energies, gas phase; reactants and products apart; closed-shell steps only)

product, barrier, reaction energy (kcal/mol)

From C[C@H](Br)[C@@](C)(CSN)O[SiH3]
C/C(=C\SN)C(C)Br.O[SiH3]	61.7 ± 0.7	+12.3 ± 0.7
C=C(CSN)C(C)Br.O[SiH3]	62.5 ± 0.7	+16.2 ± 0.7
CCC(C)(CSN)O[SiH2]Br	73.3 ± 0.7	-36.8 ± 0.7

---

From CCCC1=COC1
C=C(C=O)CCC	28.4 ± 0.3	-29.3 ± 0.3
C=C.C=C1COC1	61.9 ± 0.3	+26.6 ± 0.3
CCCC1C=[O+][CH-]1	64.1 ± 0.3	+46.4 ± 0.3
C#CCCC.C=O	78.1 ± 0.3	+17.5 ± 0.3

---

From NC1=CC(=S)C1.O=C1NC1(O)O
NC1=CC(S)(OC2=NC2(O)O)C1	20.9 ± 0.8	-0.7 ± 0.8
NC1(OC2=NC2(O)O)CC(=S)C1	26.9 ± 0.8	-4.8 ± 0.9

---

From C/C=C(COC)\N=C\C
C=C/C(COC)=N\CC	40.2 ± 0.6	+5.4 ± 0.6
C=C(CC)/N=C/C.C=O	50.1 ± 0.7	+9.5 ± 0.6
CC/N=C1/[C@H](C)[C@H]1OC	63.8 ± 0.7	+25.0 ± 0.6
C=CC(=C)/N=C/C.CO	82.8 ± 0.7	+14.8 ± 0.6

---

From CC/C(S)=N\COCBr
CCC(=S)NCOCBr	28.4 ± 0.6	-11.8 ± 0.6

---

From CC[C@H]1CS[C@]1(C)O
CCC(CS)C(C)=O	38.6 ± 0.6	-6.4 ± 0.6
C=C(O)C(CC)CS	48.4 ± 0.6	+5.1 ± 0.6
C=S.CC/C=C(\C)O	49.9 ± 0.6	+32.4 ± 0.6
C=CCC.CC(O)=S	64.2 ± 0.6	+14.8 ± 0.6
CCC1=C(C)SC1.O	69.8 ± 0.6	+16.1 ± 0.6
C=C1SCC1CC.O	70.0 ± 0.6	+17.6 ± 0.6